Loss of water, calculated (gas phase, electronic energies; products apart; closed-shell steps only; ±2 kJ/mol)

(reaction energy, barrier; kJ/mol)
- CCCCC(O)CO → CCC/C=C/CO.O: 59, 306
- CC(P)C(C)(C)C(O)=S → CC1PC(=S)C1(C)C.O: 72, 328
- CCC(O)(O)C(C)O → CCC(=O)C(C)O.O: 39, 200
- O=C1CCC(O)CN1 → O.O=C1CC=CCN1: 50, 307
- C[C@H](O)[C@@H]1OCCS1 → C/C=C1\OCCS1.O: 45, 323
- OCC(O)/N=C(/F)CCl → O.OC/C=N/C(F)=C/Cl: 77, 240